Computed reactant, transition state and product (gas phase, electronic energies; from a machine-learned potential, ±0.5 kcal/mol)

CC1=C(C)PNN1 → CC1=C(C)[P-]N[NH2+]1 (hydrogen shift)

Reactant (Å):
C -1.134 -1.266 -0.817
C -0.536 -0.147 -0.032
C 0.756 0.209 0.088
C 1.945 -0.430 -0.551
P 0.828 1.741 1.081
N -0.814 1.521 1.598
N -1.452 0.735 0.574
H -0.365 -1.911 -1.231
H -1.789 -1.875 -0.191
H -1.732 -0.871 -1.638
H 1.673 -1.316 -1.121
H 2.684 -0.725 0.196
H 2.442 0.261 -1.235
H 0.527 2.639 0.020
H -0.760 0.952 2.444
H -2.294 0.303 0.928

Transition state (Å), 45.5 kcal/mol above it:
C -1.108 -1.182 -0.826
C -0.444 -0.122 -0.016
C 0.851 0.242 0.139
C 2.044 -0.461 -0.423
P 0.899 1.828 1.029
N -0.709 1.451 1.736
N -1.254 0.959 0.494
H -0.361 -1.859 -1.234
H -1.812 -1.776 -0.242
H -1.654 -0.749 -1.669
H 1.767 -1.328 -1.020
H 2.714 -0.789 0.369
H 2.612 0.217 -1.062
H -0.673 1.956 -0.031
H -0.634 0.632 2.347
H -2.260 0.804 0.527

Product (Å), at 36.1 kcal/mol:
C -0.991 -1.225 -0.783
C -0.393 -0.210 0.128
C 0.876 0.299 0.164
C 2.048 -0.391 -0.468
P 1.015 1.881 0.941
N -0.673 1.681 1.572
N -1.303 0.882 0.546
H -0.232 -1.955 -1.059
H -1.815 -1.774 -0.325
H -1.366 -0.775 -1.712
H 1.824 -0.728 -1.481
H 2.337 -1.263 0.120
H 2.908 0.275 -0.512
H -1.434 1.549 -0.238
H -0.609 1.020 2.352
H -2.214 0.557 0.868

Changing bonds at start, saddle and product (Å; atoms numbered as listed): P5–H14 1.42, 1.90, 2.74; N7–H14 2.80, 1.27, 1.04